Calculated reactions (gas phase, electronic energies; ±0.6 kcal/mol)

C1OC(=[CH2:1])[S:4][CH:2]([CH3:3])O1>>C(OC([CH3:1])=[S:4])O[CH:2]=[CH2:3]
broken C2–S4, C3–H5; formed C1–H5
activation energy 53.3 kcal/mol, reaction energy 5.5 kcal/mol

CC1O[CH2:3][O:2]C(=[CH2:1])S1>>CC1O[CH2:3][CH2:1]C(=[O:2])S1
broken O2–C3; formed C1–C3
activation energy 66.9 kcal/mol, reaction energy -22.2 kcal/mol

CC1OC[O:3][C:2](=[CH2:1])S1>>CC(OC[OH:3])S[C:2]#[CH:1]
broken C1–H4, C2–O3; formed O3–H4
activation energy 80.6 kcal/mol, reaction energy 26.2 kcal/mol